Isomers, calculated energies in eV (electronic energies, gas phase; best shapes found; from a machine-learned potential, ±0.03 eV)

COC1(C)CCSB1C  0.00
C=C(CCSBC)OC  0.89
C=CC(C)(OC)B(C)S  0.89
CBSC/C=C(\C)OC  0.90
C=BSCCC(C)OC  1.87

---

CC(C)[C@@H]1[C@@H](S)SB[C@@]1(C)O  0.00
C[C@H](CBS)/C(=C\S)[C@@H](C)O  0.52
CC(C)/C(=C\S)C(C)(O)BS  0.66
CC(C)[C@@H](C=S)[C@@](C)(O)BS  0.73